Easiest reactions found, calculated (gas phase, no zero-point energy; products apart; closed-shell steps only)

# Cc1ccc([SiH2]C[SiH3])cc1

| product | barrier (kcal/mol) | reaction energy (kcal/mol) |
|---|---|---|
| CC1=CC2[SiH2]C[SiH2]C2=CC1 | 60.6 ± 0.7 | 10.7 ± 0.7 |
| CC1=CCC2=CC1[SiH2]C[SiH2]2 | 62.6 ± 0.7 | 34.4 ± 0.8 |
| Cc1ccccc1.[SiH2]=C[SiH3] | 81.3 ± 0.8 | 48.3 ± 0.7 |
| [SiH3]C[SiH2]C1=C[C@@H]2C[C@@H]2C=C1 | 86.6 ± 2.2 | 37.4 ± 0.7 |
| CC1=C[C@@H]2[C@H](C=C1)[Si@@H]2C[SiH3] | 95.6 ± 0.7 | 37.9 ± 0.7 |
| C=C1C=CC([SiH2]C[SiH3])C=C1 | 98.0 ± 0.7 | 26.6 ± 0.7 |

---

# CS(=O)C[SiH2]CO

| product | barrier (kcal/mol) | reaction energy (kcal/mol) |
|---|---|---|
| [CH2-][S+](C)O[SiH2]CO | 24.1 ± 0.5 | 9.0 ± 0.5 |
| C[S+](O)[CH-][SiH2]CO | 49.9 ± 0.5 | 26.8 ± 0.5 |
| [CH2-][S+](O)C[SiH2]CO | 52.2 ± 0.5 | 30.7 ± 0.5 |

---

# OB(O)C[SiH2]c1ccc(F)cc1

| product | barrier (kcal/mol) | reaction energy (kcal/mol) |
|---|---|---|
| OB1C[SiH2][C@@H]2C=CC(F)=C[C@H]2O1 | 76.3 ± 0.9 | 29.5 ± 0.8 |
| OB1C[SiH2]C2=CC(O1)C(F)=CC2 | 94.5 ± 0.9 | 54.1 ± 0.9 |
| OB(O)C[SiH2]C1=CCC(F)=C=C1 | 113.2 ± 0.8 | 76.8 ± 0.9 |

---

# COC[SiH2]C

| product | barrier (kcal/mol) | reaction energy (kcal/mol) |
|---|---|---|
| CO[SiH](C)C | 63.9 ± 0.4 | -47.3 ± 0.3 |
| C[SiH]1COC1.[H][H] | 85.8 ± 0.3 | 31.6 ± 0.3 |
| CO/C=[SiH]/C.[H][H] | 86.9 ± 0.3 | 53.2 ± 0.4 |
| C.C1OC[SiH2]1 | 93.0 ± 0.4 | 27.0 ± 0.3 |
| C=[SiH]COC.[H][H] | 93.5 ± 0.4 | 58.2 ± 0.4 |

---

# C=C[SiH2]CF

| product | barrier (kcal/mol) | reaction energy (kcal/mol) |
|---|---|---|
| C=C[SiH](C)F | 51.7 ± 0.3 | -63.6 ± 0.3 |
| C=CC[SiH2]F | 52.7 ± 0.4 | -52.7 ± 0.4 |
| C[C@@H]1[SiH2][C@H]1F | 68.3 ± 0.4 | 15.3 ± 0.4 |
| C=C[SiH]=C.F | 73.1 ± 0.4 | 23.8 ± 0.3 |
| FCC1C[SiH2]1 | 75.6 ± 0.3 | 7.8 ± 0.4 |

---

# NC(=O)C[SiH2]c1ccc(C(F)(F)F)cc1

| product | barrier (kcal/mol) | reaction energy (kcal/mol) |
|---|---|---|
| N=C(O)C[SiH2]c1ccc(C(F)(F)F)cc1 | 47.1 ± 1.1 | 13.0 ± 1.1 |
| C[SiH2]c1ccc(C(F)(F)F)cc1.N=C=O | 85.8 ± 1.1 | 16.4 ± 1.1 |